Easiest reactions found, calculated (gas phase, no zero-point energy; reactants and products apart; machine-learned potential, ±0.7 kcal/mol)

product, barrier, reaction energy (kcal/mol)

# CC1=C(CS)COC1F
Cc1cocc1CS.F	54	3  (loss of hydrogen fluoride)
C[C@@H]1[C@H](F)OC[C@]12CS2	57	0
C=C1COC(F)C1=C.S	59	25  (loss of hydrogen sulfide)
C=C(CS)C(C)C(=O)F	67	-8
C=S.CC1=CCOC1F	87	29

* * *

# C=NC12C=C1C2.O=CCC(=O)O
C=NC1=C[C@@H]([C@@H](C=O)C(=O)O)C1	10	-71
O=C(O)/C=C\OCNC12C=C1C2	25	-15  (addition)

* * *

# C#CCCCC(Br)CCO
Br.C#CCCC/C=C\CO	52	24  (loss of hydrogen bromide)
Br.C#CCCC/C=C/CO	55	22  (loss of hydrogen bromide)
C=C=C.C=CC(Br)CCO	60	25
C#CCCCC(C)Br.C=O	97	19  (loss of formaldehyde)
C=C1C[C@@H]1C[C@@H](Br)CCO	103	4

* * *

# C=C1CC(S)C1.CC(Br)OC=O
C[C@@H](Br)O[C@H](O)CC1=C[C@H](S)C1	36	-8  (addition)
C=C1CC(S[C@@H](O)O[C@@H](C)Br)C1	41	-3  (addition)
C[C@@H](Br)OCOCC1=C[C@H](S)C1	58	8  (addition)